Loss of isocyanic acid: 6 computed examples (electronic energies, gas phase; closed-shell steps only; machine-learned potential, ±0.6 kcal/mol)

barrier in kcal/mol
CC(=N)C#CN(Cl)C(N)=O | CC(=N)C=C=NCl.N=C=O | 44
CC(=N)C#CN(Cl)C(N)=O | CC(=N)C#CNCl.N=C=O | 52
CCC#CNC(=N)O | CCC=C=N.N=C=O | 42
CC(=N)C(O)N=C=O | CC(=N)C=O.N=C=O | 57
C/N=C(\N)C(N)(O)C(=N)O | CN/C(N)=C(\N)O.N=C=O | 27
CC(C)C(=S)C(=N)O | CC(C)C=S.N=C=O | 85